Calculated reactions, lowest barriers found (gas phase, electronic energies; products apart; closed-shell steps only; from a machine-learned potential, ±0.7 kcal/mol)

Reactions of O=C(C#CBr)N1CCN[SiH2]1

| product | barrier (kcal/mol) | reaction energy (kcal/mol) | kind |
|---|---|---|---|
| O=C1C=C(Br)[SiH]2NCCN12 | 48 | -45 |  |
| O/C(C#CBr)=N\CC[NH+]=[SiH-] | 78 | 56 |  |


Reactions of C/C=C\C=C/C(N)O

| product | barrier (kcal/mol) | reaction energy (kcal/mol) | kind |
|---|---|---|---|
| C/C=C\C=C/C=O.N | 42 | 7 | loss of ammonia |
| C/C=C\C=C/C=N.O | 52 | 8 | loss of water |


Reactions of CC#C/C(=C\CCO)C(C)C

| product | barrier (kcal/mol) | reaction energy (kcal/mol) | kind |
|---|---|---|---|
| CC=C=C(/C=C\CO)C(C)C | 55 | 5 | [1,5] hydrogen shift |
| CC1=C=C(C(C)C)CCCO1 | 65 | 4 |  |


Reactions of C=C(C#CC)/C=C(/S)OCO

| product | barrier (kcal/mol) | reaction energy (kcal/mol) | kind |
|---|---|---|---|
| C=C(C#CC)/C=C(/[S-])[OH+]CO | 38 | 30 | [1,3] hydrogen shift |
| CC#C/C(=C/C(=O)S)CCO | 44 | -26 | [1,5] shift of a group |
| C=C(C#CC)/C=C(\O)S.C=O | 55 | 9 | loss of formaldehyde |